Loss of ethanol, calculated (gas phase, no zero-point energy; closed-shell steps only; ±0.03 eV)

(barrier; eV)
CCOC/C(=C\O)OC(C)C | C=C(C=O)OC(C)C.CCO | 1.41
CCOC(=S)C(C)=C=N | CC(=C=S)C#N.CCO | 1.82
CCO[C@]1([SiH3])C[C@@H]1[SiH3] | CCO.[SiH2]=C1CC1[SiH3] | 3.00
C=C(C(C)OCC)C(C)(C)S | C=CC(=C)C(C)(C)S.CCO | 3.13
CCO[C@]1([SiH3])C[C@@H]1[SiH3] | CCO.[SiH3]C1=CC1[SiH3] | 3.46
CC(CB(O)O)OC(=O)CCO | CC1CB(O)OC(=O)O1.CCO | 3.88